Calculated relative energies of isomers, kJ/mol (electronic energies, gas phase; best shapes found; machine-learned potential, ±4 kJ/mol)

| isomer | energy |
|---|---|
| CC(C)/C(C=O)=C(/CO)CF | 0 |
| CC(C)/C(C=O)=C(\CO)CF | 8 |
| CC(C)[C@@H]1[C@H]2OC[C@]1(CF)O2 | 57 |
| CC(C)C1=COC1(CO)CF | 68 |

| isomer | energy |
|---|---|
| C=C1OC(C)(C)c2ncccc21 | 0 |
| C=C(C)c1ncccc1C(C)=O | 27 |
| CC1=c2cccnc2=C(C)CO1 | 89 |

| isomer | energy |
|---|---|
| CC/C(=C\Br)C(N)=O | 0 |
| CCC1=C(N)OC1Br | 150 |
| CCC(Br)([C]N)C=O | 189 |

| isomer | energy |
|---|---|
| N#CCc1cccnc1ON=O | 0 |
| N#CCc1cccnc1[N+](=O)[O-] | 29 |
| N#C/C=C1\C=CC=N\C1=[N+](/[O-])O | 140 |
| N#C/C=C1/C=CC=N/C1=[N+](\[O-])O | 159 |
| N#CCC12C=CC=NC1=[N+]([O-])O2 | 242 |